Calculated reaction energies (electronic energies, gas phase; relative to separate molecules; machine-learned potential, ±0.8 kcal/mol)

# C#CC(C)N=N.CC/C=C/CF
→ C#C[C@@H](C)NN[C@H](/C=C/C)CF: ΔE -14 kcal/mol  (addition)
→ C=C([C@H](/C=C\F)CC)[C@@H](C)N=N: ΔE -37 kcal/mol  (addition)